Loss of ethane, calculated barrier (gas phase, electronic energies; closed-shell steps only; ±0.6 kcal/mol)

barrier in kcal/mol
C=C(O)C(N)(Br)CC>>C=C(O)C(=N)Br.CC  113.1
CCC(=O)C(C)(O)S>>CC.CC1(O)SC1=O  66.9
CCC(CCCN)NC>>C/N=C/CCCN.CC  103.0
C=CC(N)(C=S)CC>>C=CC(=N)C=S.CC  104.8
CCC(O)(CO)OCN>>CC.NCOC(=O)CO  80.0
CCC(O)(CCN)C(=S)CF>>CC.NCCC(=O)C(=S)CF  88.8